Loss of bromide, calculated reaction energy (electronic energies, gas phase; products in contact; closed-shell steps only; from a machine-learned potential, ±0.7 kcal/mol)

reaction energy in kcal/mol
CC(=O)[C@]1(Br)C[C@@](C)(F)O1 | CC(=O)C1=CC(C)(F)[OH+]1.[Br-] | 76.4
CSCCN(S)C(C)Br | C=C[NH+](S)CCSC.[Br-] | 35.6
CNCC(C)(Br)C=O | C[NH+]1CC1(C)C=O.[Br-] | 36.3
C=C(F)[C@]1(Br)CC[C@H](C)O1 | C=C(F)C1=CCC(C)[OH+]1.[Br-] | 60.3
C[C@]1(O)OCN[C@H]1CCBr | C=C[C@@H]1[NH2+]CO[C@]1(C)O.[Br-] | 9.6